Calculated start, saddle point and product (electronic energies, gas phase; from a machine-learned potential, ±2 kcal/mol)

CN1OC[SiH2]S1 → C/N=[S+]\[SiH2]C[O-] (ring opening)

Reactant (Å):
C 0.32 -1.11 1.40
N 0.88 -1.18 0.05
O -0.17 -1.19 -0.90
C -0.90 0.05 -0.96
Si 0.34 1.47 -0.75
S 1.96 0.16 -0.28
H -0.36 -1.95 1.52
H -0.22 -0.17 1.60
H 1.14 -1.19 2.10
H -1.36 0.05 -1.94
H -1.68 0.09 -0.20
H 0.63 2.24 -1.97
H -0.09 2.40 0.31

Transition state (Å), 34 kcal/mol above it:
C 0.97 -0.84 1.65
N 1.66 -1.03 0.37
O -1.11 -1.22 -0.61
C -1.27 -0.20 -1.41
Si -0.08 1.21 -0.67
S 1.79 0.20 -0.67
H -0.06 -1.20 1.57
H 0.97 0.20 1.97
H 1.49 -1.45 2.38
H -1.04 -0.34 -2.47
H -2.19 0.40 -1.25
H 0.00 2.39 -1.54
H -0.63 1.54 0.65

Product (Å), at 32 kcal/mol:
C 1.18 -0.91 1.58
N 2.11 -0.82 0.47
O -1.66 -1.01 -0.43
C -1.52 -0.10 -1.36
Si -0.15 1.11 -0.61
S 1.81 0.27 -0.71
H 0.18 -1.19 1.24
H 1.12 0.04 2.11
H 1.55 -1.68 2.26
H -1.13 -0.43 -2.33
H -2.34 0.63 -1.46
H -0.06 2.26 -1.53
H -0.60 1.49 0.73

Bond lengths, start to saddle to product (Å; atoms in order): N2–O3 1.42, 2.95, 3.88